Lowest calculated barriers found (electronic energies, gas phase; reactants and products apart; closed-shell steps only; from a machine-learned potential)

{"reactant": "C=CC(C)(Cl)CC(=C)C", "reactions_kcal_mol": [{"product": "C=C(C)CC/C=C(\\C)Cl", "barrier": 43.8, "reaction_energy": -1.0, "error": 0.6, "type": "[3,3] sigmatropic shift"}, {"product": "C=C1CCCC(C)(Cl)C1", "barrier": 46.8, "reaction_energy": -24.4, "error": 0.6}, {"product": "C=CC(=C)CC(=C)C.Cl", "barrier": 47.6, "reaction_energy": 15.7, "error": 0.7, "type": "loss of hydrogen chloride"}, {"product": "C=C1C[C@H](C)[C@](C)(Cl)C1", "barrier": 49.8, "reaction_energy": -20.1, "error": 0.6}, {"product": "C=C(C)C.C=CC(=C)Cl", "barrier": 60.3, "reaction_energy": 20.9, "error": 0.6}, {"product": "C=C(C)C.C=C=C(C)Cl", "barrier": 70.9, "reaction_energy": 35.1, "error": 0.6}, {"product": "C=CC(C)(Cl)CC1CC1", "barrier": 79.8, "reaction_energy": 7.8, "error": 0.6}, {"product": "CC1=CC(C)(Cl)CCC1", "barrier": 80.9, "reaction_energy": -26.4, "error": 2.1}]}

* * *

{"reactant": "O=NCC1CS1.S=C1C=CO1", "reactions_kcal_mol": [{"product": "S=C1C[C@H](O/N=C/[C@H]2CS2)O1", "barrier": 20.9, "reaction_energy": -55.3, "error": 0.8, "type": "addition"}]}

* * *

{"reactant": "NSN1C=CC1.ON/C=C\\S", "reactions_kcal_mol": [{"product": "NSN1CC[C@H]1[C@@H](C=S)NO", "barrier": 9.4, "reaction_energy": -32.3, "error": 0.8, "type": "addition"}, {"product": "NSN1CC[C@H]1[C@H](C=S)NO", "barrier": 11.2, "reaction_energy": -32.6, "error": 0.8, "type": "addition"}]}

* * *

{"reactant": "COP(=O)(O)OCS(C)=O", "reactions_kcal_mol": [{"product": "COP1(O)(O)CS(=O)CO1", "barrier": 46.9, "reaction_energy": 31.7, "error": 0.7}, {"product": "[CH2-][S+]1COP(O)(O)(OC)O1", "barrier": 47.6, "reaction_energy": 35.8, "error": 0.8}, {"product": "COP1(=O)OCS(C)(O)O1", "barrier": 52.2, "reaction_energy": 50.4, "error": 0.7}, {"product": "[CH2-][S+](O)COP(=O)(O)OC", "barrier": 55.8, "reaction_energy": 30.4, "error": 0.7, "type": "[1,3] hydrogen shift"}, {"product": "COP(=O)(O)O[CH-][S+](C)O", "barrier": 55.9, "reaction_energy": 28.7, "error": 0.7, "type": "[1,3] hydrogen shift"}, {"product": "COP(=O)(O)O.CSC=O", "barrier": 63.0, "reaction_energy": -16.2, "error": 0.7}]}

* * *

{"reactant": "CN[C@H]1NCC(=O)[C@@]1(N)O", "reactions_kcal_mol": [{"product": "CNC1NCC(=O)C1=O.N", "barrier": 44.5, "reaction_energy": 23.1, "error": 0.7, "type": "loss of ammonia"}, {"product": "CNC1NCC(=O)C1=N.O", "barrier": 67.7, "reaction_energy": 19.6, "error": 0.7, "type": "loss of water"}]}

* * *

{"reactant": "[SiH3]C1NCOSN1", "reactions_kcal_mol": [{"product": "[SiH3]NC1NCOS1", "barrier": 47.2, "reaction_energy": -20.9, "error": 0.5}, {"product": "[SiH3]C1[N-]SOC[NH2+]1", "barrier": 53.5, "reaction_energy": 36.0, "error": 0.5, "type": "hydrogen shift"}, {"product": "OCNC([SiH3])N=S", "barrier": 58.7, "reaction_energy": 15.0, "error": 2.1}, {"product": "[SiH2-]C1NCOS[NH2+]1", "barrier": 60.1, "reaction_energy": 48.1, "error": 0.6, "type": "[1,3] hydrogen shift"}, {"product": "N=CNCOS[SiH3]", "barrier": 64.6, "reaction_energy": -16.4, "error": 0.6}]}

* * *

{"reactant": "CN1C(=O)C1Cl.O=C=NC(=O)N=O", "reactions_kcal_mol": [{"product": "CN1C(=O)N(OC(=O)N=C=O)C1Cl", "barrier": 21.1, "reaction_energy": -64.2, "error": 0.9}, {"product": "CN1C(=O)Oc2nc(=O)on2C1Cl", "barrier": 25.0, "reaction_energy": -80.4, "error": 1.0}, {"product": "CN1C(=O)n2oc(=O)nc2OC1Cl", "barrier": 29.0, "reaction_energy": -78.5, "error": 2.3}, {"product": "CN1[C@H](Cl)[C@]1(OC#N)OC(=O)N=O", "barrier": 49.6, "reaction_energy": 16.9, "error": 0.9}]}

* * *

{"reactant": "CN1C(=N)CCC1F", "reactions_kcal_mol": [{"product": "CN1C=CCC1=N.F", "barrier": 49.6, "reaction_energy": 19.6, "error": 0.6, "type": "loss of hydrogen fluoride"}, {"product": "CN1C(N)=CCC1F", "barrier": 76.4, "reaction_energy": 14.8, "error": 0.6, "type": "[1,3] hydrogen shift"}, {"product": "CNC(F)CCC#N", "barrier": 79.7, "reaction_energy": 9.2, "error": 0.6}, {"product": "CN1CC(F)CC1=N", "barrier": 86.6, "reaction_energy": 8.6, "error": 0.6}, {"product": "CNC(F)CC=C=N", "barrier": 89.7, "reaction_energy": 36.2, "error": 0.6}, {"product": "C/N=C(\\N)C/C=C/F", "barrier": 101.2, "reaction_energy": 25.0, "error": 2.1}, {"product": "CCC(F)N(C)C#N", "barrier": 103.8, "reaction_energy": 16.9, "error": 0.6}]}

* * *

{"reactant": "COP(=O)(O)OCS", "reactions_kcal_mol": [{"product": "C=S.COP(=O)(O)O", "barrier": 24.1, "reaction_energy": 16.4, "error": 0.6}, {"product": "C[OH+]P(=O)([O-])OCS", "barrier": 44.8, "reaction_energy": 29.6, "error": 0.6, "type": "[1,3] hydrogen shift"}, {"product": "OP1(O)(OCS)CO1", "barrier": 71.0, "reaction_energy": 46.8, "error": 0.6}]}

* * *

{"reactant": "CN1NC1C=N.O=C=NC(=O)N=O", "reactions_kcal_mol": [{"product": "CN1N[C@H]1/C=N\\[C@@](O)(N=O)N=C=O", "barrier": 31.4, "reaction_energy": -6.2, "error": 0.9, "type": "addition"}, {"product": "CN1N[C@H]1/C=N\\[C@](O)(N=O)N=C=O", "barrier": 31.5, "reaction_energy": -9.5, "error": 0.9, "type": "addition"}]}

* * *

{"reactant": "C=COC(=C)C(C)(C)CSC", "reactions_kcal_mol": [{"product": "C#CC(C)(C)CSC.CC=O", "barrier": 60.3, "reaction_energy": 20.8, "error": 0.8, "type": "loss of acetaldehyde"}, {"product": "CSCC(C)(C)[C-]1CCC=[O+]1", "barrier": 70.9, "reaction_energy": 29.5, "error": 2.2, "type": "ring closure (ring of 5)"}, {"product": "C=C(CC=O)C(C)(C)CSC", "barrier": 73.2, "reaction_energy": -11.6, "error": 0.8, "type": "[1,3] shift of a group"}, {"product": "C#CC(C)(C)CSC.C=CO", "barrier": 82.5, "reaction_energy": 30.0, "error": 0.8}, {"product": "C=C1OCCC(SC)C1(C)C", "barrier": 115.4, "reaction_energy": -17.2, "error": 0.8}]}

* * *

{"reactant": "O=C1O[C@H]2CC[C@@H]1O2", "reactions_kcal_mol": [{"product": "O=CCCC1OC1=O", "barrier": 47.3, "reaction_energy": 31.6, "error": 0.3}, {"product": "O=C(O)C1CC=CO1", "barrier": 48.1, "reaction_energy": 5.0, "error": 0.3}, {"product": "O=CCCC=O.[C-]#[O+]", "barrier": 53.9, "reaction_energy": 18.6, "error": 0.3, "type": "loss of carbon monoxide"}, {"product": "O=C1C=CCC(O)O1", "barrier": 80.4, "reaction_energy": -0.3, "error": 0.3}, {"product": "O=C1O[C@@H]2CO[C@H]1C2", "barrier": 81.0, "reaction_energy": 8.4, "error": 0.3}, {"product": "OC1=C2CCC(O1)O2", "barrier": 87.5, "reaction_energy": 65.4, "error": 0.3, "type": "[1,3] hydrogen shift"}]}